Calculated reactions (gas phase, no zero-point energy; closed-shell steps only)

**CCC1N=C(OC)NCC1=S**
- CCC1N=C(OC)NC=C1S: activation energy 2.46 ± 0.03 eV
- C=C.COC1N=CC(=S)CN1: activation energy 3.04 ± 0.03 eV

---

**O=C1C2=NCC1CO2**
- C=CCN=C=O.[C-]#[O+]: activation energy 0.69 ± 0.03 eV
- O=C1C#[N+]CC1C[O-]: activation energy 1.17 ± 0.09 eV
- O=CC1C=N[C]OC1: activation energy 1.95 ± 0.03 eV

---

**C=C1C=C[SiH2]N1**
- Cc1cc[siH][nH]1: activation energy 2.84 ± 0.02 eV
- CC1=N[SiH2]C=C1: activation energy 3.10 ± 0.02 eV
- [CH-]=C1C=C[SiH2][NH2+]1: activation energy 3.69 ± 0.02 eV
- C#C[SiH2]NC=C: activation energy 4.71 ± 0.02 eV

---

**CN1S/C(=C(\N)F)ONC1F**
- CNC(F)NOC(=S)C(=N)F: activation energy 1.55 ± 0.03 eV
- C=N[C@H](F)NOC(=S)[C@@H](N)F: activation energy 2.04 ± 0.03 eV